Computed reactant, transition state and product (gas phase, no zero-point energy; from a machine-learned potential, ±0.5 kcal/mol)

C=C1NC(=O)[C@H](F)[C@H](C)[C@H]1Br → C=C1N=C(O)[C@H](F)[C@H](C)[C@H]1Br ([1,3] hydrogen shift)

Start (Å)
C 2.02 0.94 1.36
C 1.13 0.67 0.40
N 0.21 1.62 -0.05
C -0.95 1.38 -0.75
O -1.79 2.25 -0.90
C -1.08 -0.01 -1.35
F -2.41 -0.30 -1.50
C -0.41 -1.08 -0.50
C -1.14 -1.28 0.83
C 1.03 -0.67 -0.25
Br 2.04 -0.65 -1.94
H 2.73 0.19 1.66
H 2.07 1.91 1.84
H 0.28 2.56 0.32
H -0.63 0.03 -2.34
H -0.42 -2.01 -1.07
H -2.17 -1.58 0.65
H -0.64 -2.05 1.41
H -1.15 -0.36 1.42
H 1.55 -1.41 0.35

Saddle point (Å), 44 kcal/mol above the start
C 2.09 0.92 1.37
C 1.17 0.66 0.44
N 0.23 1.60 0.03
C -0.82 1.33 -0.72
O -1.52 2.39 -0.82
C -1.08 -0.01 -1.33
F -2.43 -0.25 -1.42
C -0.40 -1.09 -0.50
C -1.12 -1.31 0.83
C 1.05 -0.68 -0.23
Br 2.06 -0.64 -1.93
H 2.80 0.17 1.66
H 2.14 1.90 1.83
H -0.49 2.72 -0.05
H -0.67 0.00 -2.35
H -0.40 -2.01 -1.07
H -2.15 -1.62 0.65
H -0.62 -2.09 1.40
H -1.14 -0.40 1.43
H 1.56 -1.44 0.36

Product (Å), 10 kcal/mol from the start
C 2.13 0.81 1.41
C 1.20 0.59 0.47
N 0.32 1.63 0.13
C -0.68 1.37 -0.63
O -1.53 2.35 -0.97
C -1.02 0.05 -1.25
F -2.39 -0.12 -1.29
C -0.38 -1.09 -0.48
C -1.08 -1.34 0.85
C 1.08 -0.73 -0.23
Br 2.06 -0.66 -1.94
H 2.83 0.03 1.68
H 2.20 1.77 1.89
H -1.20 3.15 -0.54
H -0.67 0.06 -2.29
H -0.42 -1.99 -1.09
H -2.12 -1.61 0.68
H -0.60 -2.16 1.38
H -1.06 -0.46 1.48
H 1.59 -1.51 0.33

Bond lengths, start to saddle to product (Å; atoms in order): N3–H14 1.01, 1.33, 2.25; O5–H14 2.42, 1.33, 0.97


COc1[nH]c[c-][nH+]1 → COc1ncc[nH]1 ([1,2] hydrogen shift)

Start (Å)
C 0.19 0.09 -2.16
O 0.71 0.66 -0.97
C 0.19 0.19 0.16
N 0.55 0.63 1.35
C -0.20 -0.09 2.32
C -1.04 -0.99 1.73
N -0.73 -0.75 0.35
H 0.36 -0.98 -2.18
H 0.72 0.57 -2.98
H -0.88 0.31 -2.25
H 1.23 1.35 1.49
H -0.04 0.13 3.36
H -1.18 -1.25 -0.40

Saddle point (Å), 37 kcal/mol above the start
C 0.22 0.43 -2.15
O 0.55 0.94 -0.85
C 0.15 0.16 0.15
N 0.40 0.51 1.41
C -0.15 -0.45 2.25
C -0.68 -1.48 1.51
N -0.42 -1.03 0.08
H 0.60 -0.59 -2.26
H 0.71 1.10 -2.85
H -0.85 0.44 -2.30
H 0.96 1.31 1.67
H -0.11 -0.31 3.32
H -1.48 -1.37 0.42

Product (Å), -52 kcal/mol from the start
C 0.53 0.40 -2.20
O 0.76 0.90 -0.88
C 0.15 0.20 0.07
N 0.30 0.58 1.36
C -0.43 -0.32 2.12
C -0.97 -1.19 1.23
N -0.60 -0.86 -0.07
H 0.90 -0.62 -2.28
H 1.08 1.06 -2.86
H -0.53 0.41 -2.43
H 0.83 1.37 1.68
H -0.49 -0.24 3.19
H -1.61 -2.03 1.42

Changing bonds at start, saddle and product (Å; atoms numbered as listed): N7–H13 1.00, 1.16, 2.15; C6–H13 2.15, 1.36, 1.07


CCC1(C)OCC=C=C1C → C#C/C(C)=C(/C)CC.C=O (retro-[4+2] cycloaddition)

Start (Å)
C -0.31 -1.08 -2.15
C -0.63 0.18 -1.35
C -0.46 -0.01 0.15
C -1.44 -1.03 0.70
O -0.80 1.22 0.86
C -0.01 2.37 0.66
C 1.38 2.05 0.13
C 1.73 0.79 0.32
C 0.98 -0.27 0.61
C 1.34 -1.36 1.57
H -1.00 -1.89 -1.93
H -0.37 -0.88 -3.22
H 0.70 -1.43 -1.94
H -1.66 0.49 -1.53
H 0.02 0.99 -1.69
H -1.43 -1.02 1.78
H -1.19 -2.03 0.35
H -2.45 -0.78 0.36
H -0.47 3.01 -0.11
H -0.02 2.92 1.60
H 1.87 2.75 -0.54
H 0.73 -1.29 2.47
H 2.39 -1.29 1.85
H 1.16 -2.35 1.14

Saddle point (Å), 29 kcal/mol above the start
C -0.41 -1.06 -2.42
C -0.56 0.08 -1.41
C -0.30 -0.40 -0.02
C -1.34 -1.32 0.55
O -0.96 1.36 0.96
C -0.24 2.40 0.78
C 1.54 2.05 0.20
C 1.64 0.80 0.28
C 0.95 -0.34 0.59
C 1.30 -1.13 1.82
H -1.10 -1.87 -2.20
H -0.62 -0.70 -3.43
H 0.60 -1.45 -2.41
H -1.57 0.48 -1.45
H 0.12 0.89 -1.67
H -1.36 -1.24 1.64
H -1.11 -2.35 0.29
H -2.32 -1.07 0.16
H -0.45 3.04 -0.09
H 0.08 2.95 1.68
H 2.03 2.92 -0.20
H 0.70 -0.79 2.67
H 2.34 -1.00 2.08
H 1.11 -2.20 1.68

Product (Å), 1 kcal/mol from the start
C -0.35 -0.95 -2.58
C -0.48 0.09 -1.46
C -0.13 -0.48 -0.12
C -1.05 -1.57 0.37
O -2.43 1.44 1.46
C -1.35 1.96 1.30
C 2.41 1.99 -0.17
C 1.72 1.05 0.14
C 0.92 -0.05 0.60
C 1.33 -0.61 1.94
H -1.02 -1.80 -2.41
H -0.61 -0.51 -3.54
H 0.67 -1.32 -2.64
H -1.51 0.45 -1.43
H 0.16 0.94 -1.68
H -1.04 -1.66 1.45
H -0.77 -2.54 -0.05
H -2.07 -1.35 0.06
H -1.05 2.39 0.33
H -0.62 2.03 2.11
H 3.02 2.81 -0.46
H 0.92 -0.02 2.76
H 2.41 -0.60 2.03
H 0.99 -1.64 2.06

Changing bonds at start, saddle and product (Å; atoms numbered as listed): C3–O5 1.46, 2.12, 3.39; C6–C7 1.52, 1.90, 4.04